Isomers by computed energy, kJ/mol (gas phase, no zero-point energy; best shapes found; machine-learned potential, ±2 kJ/mol)

isomer,energy
CCCC(=O)C(=O)CC(C)(C)C,0
CC/C=C(\O)C(=O)CC(C)(C)C,8
CCCC(=O)/C(O)=C/C(C)(C)C,9